Lowest calculated barriers found (electronic energies, gas phase; machine-learned potential)

From O[C@]12C[C@H]1CC2=S
- C=CCC(O)=C=S: barrier 0.92 ± 0.02 eV   ΔE 0.14 ± 0.02 eV
- C=CC(=O)C(=C)S: barrier 2.12 ± 0.09 eV   ΔE -0.82 ± 0.02 eV
- OC1=CCCC1=S: barrier 3.11 ± 0.02 eV   ΔE -1.69 ± 0.02 eV
- O=C1CCCC1=S: barrier 3.12 ± 0.02 eV   ΔE -1.46 ± 0.02 eV
- CC1CC(=S)C1=O: barrier 3.27 ± 0.02 eV   ΔE -0.68 ± 0.02 eV
From C=C1CC12C(C#CC)=CN2C
- C=C1C/C1=C(C#CC)/C=N/C: barrier 1.26 ± 0.03 eV   ΔE -0.54 ± 0.03 eV
- C=C1C/C1=C(C#CC)\C=N\C: barrier 1.31 ± 0.03 eV   ΔE -0.49 ± 0.03 eV
From C=C(O)C(=C)N(C)S
- C=C(C(C)=[OH+])N(C)[S-]: barrier 1.64 ± 0.09 eV   ΔE 1.08 ± 0.09 eV
- C=C1OC1(C)N(C)S: barrier 1.87 ± 0.02 eV   ΔE 0.71 ± 0.02 eV
- CN(S)C1=C(O)CC1: barrier 1.90 ± 0.02 eV   ΔE 0.25 ± 0.02 eV
- C=C(O)/C(C)=[N+](/C)[S-]: barrier 2.14 ± 0.03 eV   ΔE -0.01 ± 0.02 eV
- C=C(C(C)=O)N(C)S: barrier 2.54 ± 0.03 eV   ΔE -0.44 ± 0.02 eV